[R]C=CCCl with hydroxylamine (addition): calculated barriers against R (gas phase, no zero-point energy; relative to separate molecules; closed-shell steps only; lowest routes found)

R = 4-methoxyphenyl: COc1ccc(/C=C\CCl)cc1.NO → COc1ccc(C(CCCl)ON)cc1

R,barrier / kcal/mol,reaction energy / kcal/mol
oxiranyl,52.7 ± 0.6,-19.4 ± 0.6
chloro,54.1 ± 0.5,-23.4 ± 0.5
fluoro,53.1 ± 0.5,-28.2 ± 0.5
4-methoxyphenyl,48.7 ± 1.0,-17.5 ± 1.0
H,52.0 ± 0.4,-16.9 ± 0.4
4-chlorophenyl,53.2 ± 0.9,-17.9 ± 0.9
amino,42.6 ± 0.5,-17.2 ± 0.5